Easiest reactions found, calculated (gas phase, electronic energies; relative to the pair in contact; products in contact; machine-learned potential, ±1.8 kJ/mol)

{
  "reactant": "CC#[O+].N#CB(O)O",
  "reactions_kj_mol": [
    {
      "product": "CC(=[OH+])OB(O)C#N",
      "barrier": 202,
      "reaction_energy": 6,
      "type": "addition"
    }
  ]
}
{
  "reactant": "CC#N.CC#[O+]",
  "reactions_kj_mol": [
    {
      "product": "C=C=O.CC#[NH+]",
      "barrier": 114,
      "reaction_energy": 75,
      "type": "hydrogen transfer between molecules"
    },
    {
      "product": "C=C=NC(C)=[OH+]",
      "barrier": 186,
      "reaction_energy": 80,
      "type": "addition"
    },
    {
      "product": "CC1=[O+]CC=N1",
      "barrier": 300,
      "reaction_energy": 12
    },
    {
      "product": "C/C=N/C1=[O+]C1",
      "barrier": 317,
      "reaction_energy": 207
    },
    {
      "product": "CC(C)=NC#[O+]",
      "barrier": 382,
      "reaction_energy": 8
    },
    {
      "product": "CC(=[OH+])CC#N",
      "barrier": 383,
      "reaction_energy": 51,
      "type": "addition"
    },
    {
      "product": "C=C=[NH+]C(C)=O",
      "barrier": 413,
      "reaction_energy": 82,
      "type": "addition"
    }
  ]
}